Lowest calculated barriers found (gas phase, no zero-point energy; reactants and products apart; machine-learned potential)

C=CO/N=C(\C)O
- C/C(O)=N\CC=O: activation energy 35.9 ± 2.1 kcal/mol, ΔE = -40.5 ± 0.5 kcal/mol
- C=CONC(C)=O: activation energy 39.7 ± 0.5 kcal/mol, ΔE = -3.8 ± 0.5 kcal/mol
- C=C(O)N1OC1C: activation energy 55.8 ± 0.5 kcal/mol, ΔE = 18.3 ± 0.5 kcal/mol
- C.C=CON=C=O: activation energy 92.1 ± 0.6 kcal/mol, ΔE = 22.1 ± 0.5 kcal/mol

CCC#CC(C)(N)F
- CCC#CC(C)=N.F: activation energy 41.0 ± 0.6 kcal/mol, ΔE = 10.9 ± 0.6 kcal/mol
- C=C(N)C#CCC.F: activation energy 44.4 ± 0.6 kcal/mol, ΔE = 15.1 ± 0.6 kcal/mol
- CCC(F)=C=C(C)N: activation energy 47.2 ± 0.6 kcal/mol, ΔE = 3.2 ± 0.6 kcal/mol
- CC=C=C=C(C)N.F: activation energy 51.0 ± 0.6 kcal/mol, ΔE = 21.4 ± 0.6 kcal/mol
- CCC1=[C-]C(C)(F)[NH2+]1: activation energy 59.0 ± 0.6 kcal/mol, ΔE = 56.9 ± 0.6 kcal/mol
- C#CCC.CC(=N)F: activation energy 80.6 ± 0.6 kcal/mol, ΔE = 16.1 ± 0.6 kcal/mol
- C.CCC#CC(=N)F: activation energy 108.1 ± 0.6 kcal/mol, ΔE = 16.3 ± 0.6 kcal/mol

C/C=C/NC(O)S
- C/C=C/NC=O.S: activation energy 24.4 ± 0.5 kcal/mol, ΔE = -5.8 ± 0.5 kcal/mol
- CC/C=[NH+]\C(O)[S-]: activation energy 28.3 ± 0.5 kcal/mol, ΔE = 12.9 ± 0.5 kcal/mol
- CCC=N.O=CS: activation energy 34.2 ± 0.5 kcal/mol, ΔE = 4.1 ± 0.5 kcal/mol
- C/C=C/NC=S.O: activation energy 34.7 ± 0.5 kcal/mol, ΔE = -3.5 ± 0.5 kcal/mol
- C/C=C/N.O=CS: activation energy 39.7 ± 0.5 kcal/mol, ΔE = 6.2 ± 0.5 kcal/mol

CCO/C(C)=C(\Cl)C(C)SC
- C=C.CS[C@@H](C)[C@@H](Cl)C(C)=O: activation energy 45.2 ± 0.8 kcal/mol, ΔE = 5.3 ± 0.8 kcal/mol
- C=C.CS[C@@H](C)[C@H](Cl)C(C)=O: activation energy 46.7 ± 0.8 kcal/mol, ΔE = 4.5 ± 0.8 kcal/mol
- C=C(OCC)/C(Cl)=C\C.CS: activation energy 60.0 ± 0.8 kcal/mol, ΔE = 21.0 ± 0.8 kcal/mol
- C=C.CSC(C)/C(Cl)=C(\C)O: activation energy 67.1 ± 0.8 kcal/mol, ΔE = 11.0 ± 0.8 kcal/mol
- C/C=C(/Cl)C(C)SC.CC=O: activation energy 74.1 ± 2.1 kcal/mol, ΔE = 5.1 ± 0.8 kcal/mol
- C=C=C(Cl)C(C)SC.CCO: activation energy 80.5 ± 0.8 kcal/mol, ΔE = 31.3 ± 0.8 kcal/mol

BC[C@@]1(OCl)C[C@@H]1F
- C=CF.[O+]#CC[BH2-]Cl: activation energy 23.8 ± 2.1 kcal/mol, ΔE = -52.4 ± 0.6 kcal/mol
- BC[C@]1([C@H](F)Cl)CO1: activation energy 60.3 ± 0.6 kcal/mol, ΔE = -42.4 ± 0.6 kcal/mol

C=CC(=C)C.NC/C=C/CCl
- CC1=CC[C@@H](CN)[C@H](CCl)C1: activation energy 23.5 ± 0.8 kcal/mol, ΔE = -44.0 ± 0.8 kcal/mol
- C=C(C)[C@@H](C)[C@H](/C=C/N)CCl: activation energy 39.2 ± 0.8 kcal/mol, ΔE = -23.8 ± 0.8 kcal/mol